Isomers by computed energy, kJ/mol (electronic energies, gas phase; best shapes found; ±3 kJ/mol)

isomer,energy
CSc1cc[nH]n1,0
CSc1ccn[nH]1,6
CSC1=CCN=N1,112
C[S+]1N=C1/C=C\[NH-],242
CSC1=N[NH2+][C-]=C1,275

isomer,energy
CC(C)(C)c1cc(N)n[nH]1,0
CC(C)(C)c1cc(N)[nH]n1,10
CC(C)(C)c1cc(=N)[nH][nH]1,85
CC(C)(C)C1C=C(N)N=N1,104
CC(C)(C)C1=[NH+][N-]C(=N)C1,144